Isomers, calculated energies in eV (gas phase, no zero-point energy; best shapes found; machine-learned potential)

NC[C@H]1OC[C@H](F)[C@@H]1Br  0.00
NC[C@H]1OCC[C@@]1(F)Br  0.05 ± 0.03
NC[C@H]1OC[C@@H](Br)[C@H]1F  0.09 ± 0.03
N/C=C\C(F)(Br)CCO  0.17 ± 0.03
C=C[C@@](F)(Br)[C@H](O)CN  0.36 ± 0.03

---

CC1=CCCN1  0.00
CC=C=CCN  1.23 ± 0.02
C#CC(C)CN  1.26 ± 0.02
C[CH-]C#CC[NH3+]  3.86 ± 0.02

---

CCCC1=CCC(=O)O1  0.00
CCCc1ccc(O)o1  0.53 ± 0.02
CC/C=C1/C=CC(O)O1  0.93 ± 0.02
CCC=C=CCC(=O)O  0.99 ± 0.02

---

C[C@]12CCC[C@H]1P2  0.00
CC1=CCCC1P  0.14 ± 0.02
C[C@H]1[C@H]2CC[C@@H]1P2  0.34 ± 0.02
CC/C=C(/C)C=P  0.69 ± 0.02

---

C=C/C(=C\[SiH3])OSC  0.00
CS(=O)CC=C=C[SiH3]  0.48 ± 0.03
C[S+](O)/C=C/[C-]=C\[SiH3]  1.57 ± 0.03
[CH2-][S+](O)CC=C=C[SiH3]  1.70 ± 0.03

---

CSC1(CBr)CN1  0.00
CSC1(Br)CNC1  0.02 ± 0.02
C[S+]1CNC[C-]1Br  1.55 ± 0.02

---

N=C1OP(Br)[C@H]2CC[C@@H]12  0.00
N=C1OP2CC[C@@H]1[C@H]2Br  0.05 ± 0.03
N#C[C@@H]1CC[C@@H]1P(O)Br  0.06 ± 0.03
N#COP(Br)C1CCC1  1.06 ± 0.03

---

C#C/C(F)=C\C=N  0.00
C#CC1=CNC1F  0.63 ± 0.02
N=C[C@]1(F)C2=C[C@@H]21  1.94 ± 0.02
C#C[C@]1(F)[C@H]2N[C@H]21  2.19 ± 0.02

---

O/C=C\C1=NCNC(O)C1=S  0.00
O=C/C=C1\NCNC(O)C1=S  0.01 ± 0.03
O=CNCNC(=C=S)/C=C\O  0.83 ± 0.03
NC/N=C(/C=C\O)C(=S)C=O  1.07 ± 0.03
O=CC=C=NCNC(O)C=S  1.40 ± 0.03
OC1NCN=C2C=CO[SH+][C-]21  1.98 ± 0.03

---

C[C@@H]1[C@H](C)[C@](C)(CBr)N[C@H]1C  0.00
C[C@H]1[C@@H](C)N[C@@](C)(CBr)[C@H]1C  0.08 ± 0.03
C=C[C@H](C)[C@H](C)[C@@](C)(N)CBr  0.76 ± 0.03
C=C[C@H](C)[C@H](C)[C@@](C)([NH3+])[CH-]Br  3.59 ± 0.03